Calculated reactions, lowest barriers found (electronic energies, gas phase; relative to separate molecules; products apart, ions in contact; closed-shell steps only)

product, reaction energy, barrier (kcal/mol)

Start: CNSC=O
C=N.OC=S	+14.9 ± 0.3	57.8 ± 0.3
CNOC=S	+33.7 ± 0.3	69.6 ± 2.0  ([1,3] shift of a group)
CN=S.[C-]#[O+].[H][H]	+52.8 ± 2.0	70.7 ± 0.4

---

Start: C=C(O)C(N)CC(F)(Br)Br
Br.C=C(O)C(N)/C=C(\F)Br	+18.9 ± 0.7	56.9 ± 0.7  (loss of hydrogen bromide)
C=C(O)C([NH3+])/C=C(/F)Br.[Br-]	+27.0 ± 0.7	57.4 ± 0.7  (loss of bromide)
C=C(O)C(N)C=C(Br)Br.F	+11.9 ± 0.7	69.0 ± 0.7  (loss of hydrogen fluoride)
C=C=C(N)CC(F)(Br)Br.O	+27.5 ± 0.7	82.6 ± 0.7  (loss of water)
C=C=O.NCCC(F)(Br)Br	+17.9 ± 0.7	95.6 ± 0.7  (loss of ketene)

---

Start: CCC(OC)C(N)(N)N
CCC(OC)C(=N)N.N	+5.3 ± 0.6	56.6 ± 0.6  (loss of ammonia)
CC[C-](OC)C(N)(N)[NH3+]	+66.9 ± 0.6	72.8 ± 0.6  ([1,3] hydrogen shift)
C.C=C.NC(N)(N)C=O	+27.9 ± 0.6	100.0 ± 0.6
C.CCC(=O)C(N)(N)N	-5.4 ± 0.6	105.0 ± 0.7  (loss of methane)

---

Start: C=C=N/N=C\CC(N)(N)F
C=C=N/N=C\CC(=N)N.F	+9.2 ± 0.7	22.9 ± 0.7  (loss of hydrogen fluoride)

---

Start: C/C=C1/[C@@H](F)CO[C@H]1N
C=CC1=COCC1F.N	+14.2 ± 0.6	48.8 ± 0.6  (loss of ammonia)
C/C=C1/C=COC1N.F	+4.5 ± 0.6	57.3 ± 0.7  (loss of hydrogen fluoride)
C/C=C(\C=N)C(F)CO	+6.0 ± 0.6	57.8 ± 0.6
C[C@@H]1OC[C@H](F)/C1=C\N	-0.5 ± 0.6	61.0 ± 0.7  ([1,3] shift of a group)
C/C=C(\C=N)CC=O.F	+8.9 ± 0.7	66.7 ± 0.7  (loss of hydrogen fluoride)
C[C@@H](N)C1=COC[C@@H]1F	+0.9 ± 0.6	70.8 ± 0.7  ([1,3] shift of a group)
C=C/C(=C/N)C(F)CO	+8.2 ± 0.6	72.7 ± 0.7

---

Start: N[C@H]1C=CO[C@H]1N
N=CC(N)/C=C\O	+7.9 ± 0.5	39.4 ± 0.5
N[C@H]1[C@@H](N)[C@H]1C=O	+13.2 ± 0.6	39.8 ± 0.5  ([1,3] shift of a group)
N=CC(N)CC=O	+2.9 ± 0.5	42.4 ± 0.5
NC/C(N)=C\C=O	-5.1 ± 0.5	50.6 ± 0.5
N/C=C(\N)CC=O	+1.1 ± 0.5	58.8 ± 0.5
C=COC(N)C=N	+16.1 ± 0.5	72.5 ± 0.6
N[C@H]1C=C[C@@H](N)O1	-3.6 ± 0.5	74.1 ± 2.1  ([1,3] shift of a group)

---

Start: C=C1SCC1(O)C(=O)C(=O)Br
C=C1SCC1=O.O=C=C(O)Br	+44.3 ± 0.8	51.3 ± 0.8
C=C1SC[C@]12O[C@@]2(O)C(=O)Br	+14.7 ± 0.8	55.9 ± 0.8
C=C1SC[C@]12O[C@](O)(Br)C2=O	+15.0 ± 0.8	56.8 ± 0.8
O=C=C(Br)OCC1=C(O)CS1	+40.3 ± 0.8	59.0 ± 0.8  ([3,3] sigmatropic shift)
C[C@]12O[C@@]1(C(=O)C(=O)Br)CS2	+14.2 ± 0.8	59.7 ± 0.8
C=C(O)C(=O)C(=O)Br.C=C=S	+26.9 ± 0.8	62.8 ± 2.1  (retro-[2+2] cycloaddition)
C=C(SC)C(=O)C(=O)C(=O)Br	-1.0 ± 0.8	86.4 ± 0.8

---

Start: C/C(=C/O)C(C)C#N
C[C@H]1C(=N)[C@@]1(C)C=O	+28.7 ± 0.6	53.6 ± 0.6
CC1=COC(=N)C1C	-4.0 ± 0.6	54.1 ± 0.6
C[C@@H](C#N)[C@H](C)C=O	-7.4 ± 0.6	67.9 ± 0.6  ([1,3] hydrogen shift)
C.C/C(C=O)=C/C#N	+10.0 ± 0.6	72.0 ± 0.6  (loss of methane)
CC1[C]NC/C1=C/O	+40.6 ± 0.6	89.2 ± 2.1
CC(=C=N)/C(C)=C\O	+24.8 ± 0.6	91.7 ± 0.6

---

Start: C=NSC(N)(CF)C[SiH3]
C=NS.N=C(CF)C[SiH3]	+20.6 ± 0.6	44.5 ± 0.7
CN=S.N=C(CF)C[SiH3]	+34.6 ± 2.1	51.0 ± 0.6
CN=S.N/C(=C\F)C[SiH3]	+37.9 ± 2.1	57.9 ± 0.6
C=NSC(=N)C[SiH3].CF	+16.0 ± 0.6	84.4 ± 2.1  (loss of fluoromethane)
C=NSC(=N)CF.C[SiH3]	+15.7 ± 0.6	101.0 ± 0.6

---

Start: CC(=S)n1ccnc1.CCCCOP
CCCCOPC1C=NCN1C(C)=S	-9.4 ± 1.0	39.9 ± 1.0  (addition)

---

Start: C[C@H]1C[C@H](C=O)C=C(Cl)O1
C=CC.O=C/C=C/C(=O)Cl	+20.7 ± 0.7	44.0 ± 0.7  (retro-[4+2] cycloaddition)
C=CCC(C=O)CC(=O)Cl	-3.4 ± 0.7	50.6 ± 0.7
C[C@H]1CC=C[C@@H](Cl)O1.[C-]#[O+]	+2.9 ± 0.7	56.1 ± 0.8  (loss of carbon monoxide)
C/C=C\C(C=O)CC(=O)Cl	-4.3 ± 0.7	64.4 ± 0.7
C/C=C/C(C=O)CC(=O)Cl	-5.1 ± 0.7	64.5 ± 0.7
CC1C/C(=C\O)C=C(Cl)O1	+1.8 ± 0.7	68.3 ± 0.7  ([1,3] hydrogen shift)
C/C=C/C(C=O)/C=C(\O)Cl	+13.2 ± 0.7	70.8 ± 0.7
C=O.CC1C=CC=C(Cl)O1	+28.9 ± 0.7	77.4 ± 0.7  (loss of formaldehyde)
C[C@]12C[C@H](C=O)[C@H]1[C@@H](Cl)O2	+22.1 ± 0.7	88.4 ± 2.1

---

Start: C[C@](F)(Br)C(=N)[C@H]1O[C@@H]1C#N
CC(F)(Br)C(=N)CC(=O)C#N	-19.5 ± 0.8	62.9 ± 2.2
C=C(Br)C(=N)[C@H]1O[C@@H]1C#N.F	+15.8 ± 0.8	77.7 ± 0.8  (loss of hydrogen fluoride)
N#C[C@@H](O)[C@@H]1C[C@](F)(Br)C1=N	-4.3 ± 0.8	88.9 ± 2.2